Loss of methanethiol, calculated (gas phase, electronic energies; products apart, ions in contact; closed-shell steps only)

(reaction energy, barrier; kJ/mol)
CS[C@@H](CO)[C@H](C)CS | CC(/C=C/O)CS.CS | 83 ± 3 | 313 ± 9
C[C@@H](O)[C@@H](O)CS | CC(O)C=O.CS | 67 ± 2 | 384 ± 2
CSCC=[NH2+] | C1=[NH+]C1.CS | 244 ± 2 | 366 ± 2
CCP(CCC#N)SC | C/C=P\CCC#N.CS | 166 ± 3 | 304 ± 3
C=C(CC)/N=C(\O)SC | C=C(CC)N=C=O.CS | 22 ± 3 | 203 ± 3
CSC(C)(C)C(O)S | C=C(C)C(O)S.CS | 101 ± 2 | 308 ± 3